Partners for N#Cc1ccco1: lowest computed barriers found (gas phase, electronic energies; relative to separate molecules; machine-learned potential, ±3 kJ/mol)

| partner | products | barrier (kJ/mol) | reaction energy (kJ/mol) |
|---|---|---|---|
| methyl vinyl ether | CO[C@@H]1C[C@@H]2C=C[C@@]1(C#N)O2 | 102 | -35 |
| pyridine | N#CC1=C[C@@H]2[C@H](O1)[C@@H]1C=C[C@H]2N=C1 | 154 | +40 |
| formic acid | N#C[C@@]12C=C[C@@H](O[C@H]1O)O2 | 166 | +93 |
| hydrogen bromide | N=C(Br)c1ccco1 | 132 | -32 |
| nitrone | CN1CN=C(c2ccco2)O1 | 49 | -105 |
| ammonia | N=C(N)c1ccco1 | 216 | -58 |